Calculated reaction path (gas phase, no zero-point energy; ±0.6 kcal/mol)

CC1=C(C(=O)S)C(O)NS1 → CC1=C(C(O)=S)C(O)NS1 ([1,3] hydrogen shift)

Start (Å)
C 0.37 -1.30 -1.92
C -0.02 -0.10 -1.11
C -0.08 0.09 0.22
C 0.24 -0.81 1.31
O 0.08 -0.49 2.48
S 0.89 -2.43 0.91
C -0.70 1.44 0.60
O -0.03 2.13 1.61
N -0.63 2.30 -0.58
S -0.59 1.30 -1.97
H -0.19 -2.18 -1.61
H 1.43 -1.50 -1.81
H 0.17 -1.12 -2.98
H 0.99 -2.76 2.20
H -1.76 1.29 0.86
H 0.06 1.50 2.34
H 0.27 2.78 -0.52

Saddle point (Å), 28.3 kcal/mol above the start
C 0.36 -1.27 -2.00
C -0.03 -0.10 -1.17
C -0.07 0.04 0.18
C 0.30 -0.95 1.14
O 0.17 -0.70 2.40
S 0.93 -2.52 0.95
C -0.68 1.36 0.63
O 0.03 2.00 1.65
N -0.64 2.27 -0.51
S -0.60 1.34 -1.95
H -0.17 -2.16 -1.68
H 1.42 -1.47 -1.89
H 0.15 -1.09 -3.05
H 0.66 -1.95 2.46
H -1.72 1.20 0.93
H 0.14 1.36 2.36
H 0.24 2.77 -0.44

Product (Å), 1.7 kcal/mol from the start
C 0.33 -1.27 -2.08
C -0.01 -0.13 -1.19
C -0.01 -0.03 0.16
C 0.33 -1.07 1.09
O 0.04 -0.70 2.37
S 0.97 -2.55 0.79
C -0.59 1.30 0.66
O 0.19 1.95 1.63
N -0.62 2.23 -0.48
S -0.60 1.33 -1.93
H -0.22 -2.16 -1.79
H 1.39 -1.51 -1.99
H 0.11 -1.03 -3.12
H 0.28 -1.45 2.92
H -1.61 1.14 1.02
H 0.25 1.35 2.38
H 0.26 2.74 -0.42

Changing bonds at start, saddle and product (Å; atoms numbered as listed): S6-H14 1.34, 1.63, 2.50; O5-H14 2.46, 1.34, 0.97


CCC/N=C(/O)C(C)=O → CCCNC(=O)C(C)=O ([1,3] hydrogen shift)

Start (Å)
C -0.12 0.64 -3.16
C -0.79 0.42 -1.81
C -0.18 -0.76 -1.06
N -0.89 -1.02 0.17
C -0.55 -0.52 1.28
O -1.26 -0.79 2.40
C 0.64 0.37 1.60
C 1.16 0.31 3.01
O 1.12 1.08 0.75
H -0.55 1.49 -3.67
H -0.24 -0.24 -3.80
H 0.95 0.82 -3.03
H -0.68 1.31 -1.19
H -1.86 0.24 -1.94
H -0.27 -1.65 -1.68
H 0.89 -0.56 -0.90
H -1.98 -1.37 2.10
H 2.06 0.92 3.08
H 0.40 0.67 3.69
H 1.37 -0.72 3.29

Saddle point (Å), 32.4 kcal/mol above the start
C -0.27 0.58 -3.15
C -0.89 0.40 -1.77
C -0.28 -0.79 -1.04
N -0.83 -0.96 0.29
C -0.43 -0.45 1.42
O -1.25 -0.81 2.35
C 0.78 0.41 1.69
C 1.29 0.40 3.10
O 1.27 1.05 0.79
H -0.72 1.41 -3.68
H -0.40 -0.32 -3.76
H 0.80 0.77 -3.06
H -0.74 1.29 -1.17
H -1.97 0.24 -1.86
H -0.47 -1.71 -1.59
H 0.80 -0.65 -0.97
H -1.71 -1.34 1.23
H 2.16 1.04 3.18
H 0.50 0.72 3.77
H 1.54 -0.63 3.38

Product (Å), -12.3 kcal/mol from the start
C -0.21 0.57 -3.07
C -0.87 0.41 -1.71
C -0.29 -0.78 -0.95
N -0.90 -0.99 0.35
C -0.56 -0.49 1.56
O -1.20 -0.71 2.57
C 0.69 0.39 1.67
C 1.32 0.41 3.03
O 1.08 1.07 0.74
H -0.64 1.41 -3.61
H -0.34 -0.32 -3.68
H 0.86 0.75 -2.96
H -0.72 1.30 -1.11
H -1.95 0.26 -1.82
H -0.45 -1.69 -1.53
H 0.78 -0.65 -0.83
H -1.76 -1.51 0.38
H 2.19 1.05 3.02
H 0.58 0.78 3.75
H 1.58 -0.60 3.34

Bond lengths, start to saddle to product (Å; atoms in order): O6-H17 0.97, 1.32, 2.40; N4-H17 2.25, 1.34, 1.01


N[C@@](NO)(O[SiH3])[C@@H](O)Br → N/C(C=O)=[NH+]\O.O[SiH3].[Br-]

Start (Å)
N -0.80 -0.53 -1.24
C 0.16 0.15 -0.45
N 0.00 1.58 -0.66
O -1.32 1.93 -0.24
O 0.14 -0.14 0.95
Si -1.05 -0.95 1.75
C 1.60 -0.15 -0.90
O 2.51 0.46 -0.08
Br 1.87 -2.11 -0.94
H -0.73 -1.53 -1.14
H -1.73 -0.20 -1.04
H 0.60 2.04 0.01
H -1.67 2.38 -1.02
H -2.35 -0.28 1.62
H -1.19 -2.33 1.24
H -0.61 -0.97 3.15
H 1.75 0.18 -1.92
H 2.26 0.23 0.82

Saddle point (Å), 19.6 kcal/mol above the start
N -0.91 -0.60 -1.29
C 0.06 0.21 -0.95
N -0.14 1.54 -0.95
O -1.49 1.90 -0.82
O 0.21 0.19 1.32
Si -0.59 -0.84 2.25
C 1.53 -0.19 -0.96
O 2.20 0.37 0.04
Br 1.63 -2.21 -0.97
H -0.72 -1.59 -1.28
H -1.86 -0.25 -1.24
H 0.42 1.99 -0.23
H -1.63 2.51 -1.54
H -1.90 -0.28 2.68
H -0.92 -2.10 1.52
H 0.14 -1.23 3.47
H 1.95 0.05 -1.94
H 1.47 0.28 0.84

Product (Å), 2.4 kcal/mol from the start
N -0.50 -0.27 -2.73
C -0.05 0.08 -1.53
N -0.79 0.78 -0.70
O -2.16 0.75 -0.95
O 0.27 0.79 1.84
Si 0.07 -0.28 3.08
C 1.41 -0.06 -1.20
O 1.92 0.59 -0.29
Br 0.58 -2.30 -0.49
H 0.04 -0.97 -3.21
H -1.50 -0.33 -2.83
H -0.52 0.84 0.29
H -2.41 1.68 -1.03
H -0.69 0.43 4.12
H -0.70 -1.46 2.65
H 1.38 -0.70 3.61
H 2.00 -0.54 -1.99
H 1.08 0.72 1.31

Changing bonds at start, saddle and product (Å; atoms numbered as listed): C2-O5 1.43, 2.28, 3.46; C7-Br9 1.98, 2.03, 2.49; O8-H18 0.97, 1.08, 1.81; O5-H18 2.15, 1.35, 0.97